Isomers, calculated energies in kcal/mol (gas phase, no zero-point energy; best shapes found; from a machine-learned potential, ±0.6 kcal/mol)

isomer,energy
CC(=N)C(F)(F)F,0
C=C(N)C(F)(F)F,3
CC1(F)NC1(F)F,26

---

isomer,energy
CS(=O)CC(=N)c1ccc(C(F)(F)F)cc1,0
[CH2-][S+]1CC(=N)C2(C=CC(C(F)(F)F)=CC2)O1,51
[CH2-][S+](C)OC1C=C(C(F)(F)F)C=CC1=C=N,72

---

isomer,energy
N=CCc1ccc(F)cc1,0
Fc1ccc(C2CN2)cc1,15
FC1=CC=C2CC=NC2C1,18
FC1=C[C@@H]2N=CC[C@H]2C=C1,26
FC1=CCC2(C=C1)CC=N2,42

---

isomer,energy
CC1C(=O)CCN1O,0
CC1ONCCC1=O,5
CC1ONCC=C1O,15
C=NOC(C)C(=C)O,21
C/C=C(\O)CCN=O,28

---

isomer,energy
CC(=O)NC(=N)CC(F)F,0
CC(=O)N/C(N)=C\C(F)F,5
C/C(O)=N\C(=N)CC(F)F,13

---

isomer,energy
NCC(N)=S,0
N=C(S)CN,13
NC1(S)CN1,32